Computed reactions and their energies (gas phase, electronic energies; products apart; ±0.4 kcal/mol)

reactant: NC1C[SiH2]NO1
product: N=CC[SiH2]ON
reaction energy: -7.3 kcal/mol

reactant: NC1C[SiH2]NO1
product: C1=C[SiH2]NO1.N
reaction energy: +14.6 kcal/mol

reactant: NC1C[SiH2]NO1
product: C=CN.O[NH+]=[SiH-]
reaction energy: +46.5 kcal/mol